Loss of hydrogen fluoride, calculated (gas phase, no zero-point energy; closed-shell steps only; from a machine-learned potential, ±0.6 kcal/mol)

(barrier; kcal/mol)
CC/C=C/C#CC(C)F>>C=CC#C/C=C/CC.F  60.7
O=C1CNC1F>>F.O=C1C=NC1  49.8
CSC1=CCNC1F>>CSC1=CN=CC1.F  56.5
CCN[C@@H](C)[C@@H](F)CC>>C/C=C/C(C)NCC.F  59.0
C=C(C#N)C(O)F>>C=C(C#N)C=O.F  44.8
NS[C@@]1(Br)C[C@](F)(S)[C@@H]1Br>>F.NSC1(Br)CC(S)=C1Br  62.1
CC(=C=O)C(C)(F)C(C)C>>CC(=C=O)C(C)=C(C)C.F  54.9
CNC(F)(F)C(C)S>>C/N=C(\F)C(C)S.F  46.1
CO[C@@](C)(S)[C@@H](O)F>>COC(C)(S)C=O.F  51.7
NS[C@@]1(Br)C[C@](F)(S)[C@@H]1Br>>F.NS[C@@]1(Br)CC(=S)[C@@H]1Br  49.6
CC(=S)C(C)(N)F>>C=C(N)C(C)=S.F  40.3
C=C(C)C[C@@H](C)[C@@H](C)F>>C=C(C)C/C(C)=C\C.F  60.5
COCCC(C)(F)C(C)(C)F>>C=C(CCOC)C(C)(C)F.F  59.2
C[Si]1(C)CCC(F)(CS)O1>>C[Si]1(C)CC/C(=C\S)O1.F  48.0
C[C@@]1(N)N[C@H](NF)CC1=O>>CC1(N)NC(=N)CC1=O.F  55.1
C[Si]1(C)CCC(F)(CS)O1>>C[Si]1(C)CC=C(CS)O1.F  50.4
FCC#CC(F)S>>F.FCC#CC=S  46.9